[1,3] shift of a group, calculated (gas phase, electronic energies; closed-shell steps only; from a machine-learned potential)

(barrier; kcal/mol)
CCC1SC1=C=NC(F)=C=S → CC/C=C1/S/C1=N\C(F)=C=S: 28.9 ± 2.1
OC/C=C/NBr → N=CC(Br)CO: 34.0 ± 2.1
C=NC1=C(Br)C1F → C=NC1(F)C=C1Br: 37.4 ± 0.5
C=CC1=C=C(F)OCC1(C)O → C=CC#C[C@@]1(F)OC[C@@]1(C)O: 56.7 ± 2.1
C=CSC(Cl)(CC)OC → CCC(Cl)(CC=S)OC: 63.5 ± 2.1
C=N/C=C\COC → C=CC(N=C)OC: 67.5 ± 0.6